Computed reactions and their energies (electronic energies, gas phase; relative to separate molecules; products apart, ions in contact; closed-shell steps only)

From CC(N)(F)[SiH3].SCC1SS1

| product | reaction energy (kJ/mol) |
|---|---|
| CC(N)(F)[SiH2]SCC1SS1.[H][H] | -47 ± 3 |
| CC([NH3+])(F)[SiH3].S=C([S-])CS | -9 ± 3 |

From C[C@@H]1O[C@H]2CC[C@@]12C

| product | reaction energy (kJ/mol) |
|---|---|
| C/C=C(\C)CCC=O | -88 ± 2 |
| CC1=CCC1.CC=O | 37 ± 1 |
| C[C@H](O)[C@@]1(C)C=CC1 | -18 ± 1 |

From O=C=C1CCN=CS1

| product | reaction energy (kJ/mol) |
|---|---|
| O=C1SC12C=NCC2 | -16 ± 2 |
| C=NC1SC(=C)C1=O | 47 ± 2 |
| [C-]#[N+]CCC(S)=C=O | 73 ± 2 |
| C=C=C=O.C=NC=S | 241 ± 2 |
| O=C[C@@]12C[C@@H]1N=CS2 | -7 ± 2 |
| O=C=C=CCNC=S | 86 ± 2 |

From C=C1SCOC(=O)/C1=C\C

| product | reaction energy (kJ/mol) |
|---|---|
| C=CC1=C(O)OCSC1=C | 64 ± 3 |
| C=C(SC=O)C(=C=O)CC | 56 ± 3 |
| C=CC1=C(C)SCOC1=O | -13 ± 3 |
| C=C1SCOC(=O)C12CC2 | 31 ± 3 |
| C=C(SC=O)/C(C=O)=C/C | 60 ± 3 |

From C#CNOC=O.CC=C=CNN

| product | reaction energy (kJ/mol) |
|---|---|
| CC1C=[C-][NH+](OC=O)/C1=C/NN | -65 ± 4 |

From C/C(S)=C(\O)C=O

| product | reaction energy (kJ/mol) |
|---|---|
| CC(=S)/C(O)=C\O | 16 ± 2 |
| C[C@@H]1S[C@@]1(O)C=O | 4 ± 2 |
| C=C(S)/C(O)=C/O | 51 ± 2 |

From C[SiH2]C(=O)SC[C@@H]1O[C@@H]1N

| product | reaction energy (kJ/mol) |
|---|---|
| C[SiH2]C(=O)SCC(O)C=N | -56 ± 3 |
| C[SiH2]C(=O)SCCC(N)=O | -167 ± 3 |

From CC[C@@H]1CCN[C@H]1Cl

| product | reaction energy (kJ/mol) |
|---|---|
| CCC1C=NCC1.Cl | 63 ± 2 |
| CCC1=CNCC1.Cl | 83 ± 2 |
| CC[C-]1CC[NH2+]C1Cl | 312 ± 2 |
| CCCCC/N=C\Cl | 56 ± 2 |

From C[C@@]12OC[C@@H]1[C@H]2N

| product | reaction energy (kJ/mol) |
|---|---|
| C=CC(N)C(C)=O | -144 ± 2 |
| CC(=O)[C@@H]1C[C@H]1N | -136 ± 2 |
| CC1(C=N)CCO1 | -76 ± 2 |
| C/C([C]N)=C/CO | 16 ± 2 |
| C=C1[C@H](N)[C@H]1CO | 4 ± 2 |

From CCN(C#CCCl)NC

| product | reaction energy (kJ/mol) |
|---|---|
| C=C=C(Cl)N(CC)NC | -13 ± 3 |
| C=N.CCN=C=CCCl | -72 ± 3 |
| C=C.CNN=C=CCCl | 32 ± 3 |

From CON(C)C(C)(C#CO)ON

| product | reaction energy (kJ/mol) |
|---|---|
| CON(C)C(C)=C=CO.N=O | 67 ± 9 |
| CON(C)C(C)(C=C=O)ON | -139 ± 3 |

From NC1=CO[C@@H]2O[C@]12O

| product | reaction energy (kJ/mol) |
|---|---|
| N/C(C=O)=C(\O)C=O | -139 ± 2 |
| NC1=COC(O)C1=O | -111 ± 2 |
| NC1=COCOC1=O | -141 ± 2 |